Calculated barriers (gas phase, no zero-point energy; relative to separate molecules)

Start: C=CCC.O=CO

| product | barrier (kJ/mol) | kind |
|---|---|---|
| CCC(C)OC=O | 134 ± 1 | addition |
| CCCCOC=O | 160 ± 1 | addition |
| C/C=C/CC(O)O | 165 ± 1 | addition |
| C/C=C/COCO | 230 ± 1 | addition |
| CC[C@H]1C[C@@H](O)O1 | 232 ± 1 | [2+2] cycloaddition |

Start: CC[SiH2]OC#CCl

| product | barrier (kJ/mol) | kind |
|---|---|---|
| CC[SiH2]C(Cl)=C=O | 160 ± 2 | [1,3] shift of a group |

Start: BC.C=Cc1ccncc1

| product | barrier (kJ/mol) | kind |
|---|---|---|
| CBC(C)c1ccncc1 | -14 ± 3 | addition |

Start: CC#CN1CNN=CO1

| product | barrier (kJ/mol) | kind |
|---|---|---|
| CC1=C=NCNN1C=O | 43 ± 3 | [3,3] sigmatropic shift |
| CC#C[N-]C/[NH+]=N\C=O | 54 ± 3 | ring opening |
| C=N/N=C\ON=C=CC | 175 ± 3 |  |